[1,3] hydrogen shift, calculated barrier and reaction energy (gas phase, no zero-point energy; closed-shell steps only; machine-learned potential, ±0.03 eV)

barrier, reaction energy in eV
C[C@H](N)[C@H](C)/C=C/O>>C[C@H](N)[C@H](C)CC=O  2.72  -0.35
N[C@H](S)[C@H](N)CC1=C[C@H]1O>>N[C@H](CC1=C[C@H]1O)[C@H]([NH3+])[S-]  1.41  0.74
CNOC(C)(CC=O)NC>>CNOC(C)(/C=C\[O-])[NH2+]C  2.17  1.18
C[C@H]1C[C@@H]([C@@H](O)N=O)N1C#N>>C[C@H]1C[C@@H](/C(O)=N\O)N1C#N  2.80  -0.75
C=CNC(C)(C)O>>C/C=N/C(C)(C)O  2.78  -0.23